Lowest calculated barriers found (gas phase, no zero-point energy; products apart, ions in contact; closed-shell steps only)

# C/N=C(\N=S)C(C)C
→ C=N/C(=N\S)C(C)C: activation energy 11.4 ± 2.1 kcal/mol, energy change -17.9 ± 2.1 kcal/mol
→ C=N/C(=[NH+]/[S-])C(C)C: activation energy 26.9 ± 2.1 kcal/mol, energy change -13.0 ± 2.1 kcal/mol
→ C=CC.CN=C=NS: activation energy 40.4 ± 2.1 kcal/mol, energy change 10.1 ± 2.1 kcal/mol
→ C/N=C1\N=[SH]CC1C: activation energy 44.1 ± 2.1 kcal/mol, energy change -2.4 ± 2.1 kcal/mol
→ CC(C)C1=NSCN1: activation energy 53.3 ± 2.1 kcal/mol, energy change -39.1 ± 2.1 kcal/mol
→ CNC(N=S)=C(C)C: activation energy 57.8 ± 2.1 kcal/mol, energy change -4.5 ± 2.1 kcal/mol

# C=CCC(C#[O+])C(C)(C)C
→ [CH2+][C@H]1C[C@@H]1C(=O)C(C)(C)C: activation energy 44.5 ± 0.4 kcal/mol, energy change 24.6 ± 0.4 kcal/mol
→ CC(C)(C)CC/C=C\C#[O+]: activation energy 59.5 ± 0.6 kcal/mol, energy change 0.9 ± 0.4 kcal/mol
→ C.C=CCC(C#[O+])=C(C)C: activation energy 67.4 ± 0.4 kcal/mol, energy change 9.0 ± 0.4 kcal/mol

# CC1=CNC2=C1CN2
→ C=C1C(=N)NC=C1C: activation energy 28.2 ± 0.6 kcal/mol, energy change -38.1 ± 0.6 kcal/mol
→ CC1=C2CNC2=NC1: activation energy 43.8 ± 0.6 kcal/mol, energy change -0.8 ± 0.6 kcal/mol
→ CC1=C2CNC2N=C1: activation energy 45.9 ± 0.6 kcal/mol, energy change 4.0 ± 0.6 kcal/mol
→ CC1=C[N-]C2=C1C[NH2+]2: activation energy 69.3 ± 0.6 kcal/mol, energy change 27.4 ± 0.6 kcal/mol

# CN/C(O)=C/F
→ C[NH2+]/C([O-])=C/F: activation energy 38.8 ± 0.4 kcal/mol, energy change 20.7 ± 0.4 kcal/mol
→ C/N=C(\O)CF: activation energy 51.6 ± 0.4 kcal/mol, energy change -13.4 ± 0.4 kcal/mol
→ CN=C=CF.O: activation energy 67.2 ± 0.4 kcal/mol, energy change 27.0 ± 0.4 kcal/mol

# S=C1COCC(Br)=N1
→ C=C(Br)N=C=S.C=O: activation energy 51.4 ± 0.6 kcal/mol, energy change 14.4 ± 0.6 kcal/mol
→ S=C1COC(Br)C=N1: activation energy 52.6 ± 0.6 kcal/mol, energy change -0.6 ± 0.6 kcal/mol
→ SC1=NC(Br)=COC1: activation energy 56.6 ± 0.6 kcal/mol, energy change 0.4 ± 0.6 kcal/mol
→ BrC12COCC(=N1)S2: activation energy 58.9 ± 0.6 kcal/mol, energy change 49.3 ± 0.6 kcal/mol
→ SC1=COCC(Br)=N1: activation energy 60.6 ± 0.6 kcal/mol, energy change 2.9 ± 0.6 kcal/mol
→ [S-]C1C[O+]=CC(Br)=N1: activation energy 62.6 ± 2.1 kcal/mol, energy change 43.7 ± 2.1 kcal/mol
→ N#CCOCC(=S)Br: activation energy 71.6 ± 0.6 kcal/mol, energy change 3.6 ± 0.6 kcal/mol
→ Br.S=C1COC=C=N1: activation energy 83.2 ± 2.1 kcal/mol, energy change 62.5 ± 0.6 kcal/mol
→ C=C(Br)NC(=S)C=O: activation energy 88.1 ± 0.6 kcal/mol, energy change -8.4 ± 0.6 kcal/mol

# CC(=C=NN)/C(O)=N/O
→ CC1=C(O)N(O)/C1=N/N: activation energy 39.5 ± 0.6 kcal/mol, energy change 14.3 ± 0.6 kcal/mol
→ CC(=C=NN)C(=O)NO: activation energy 60.9 ± 0.6 kcal/mol, energy change -2.3 ± 0.6 kcal/mol
→ CC1C(=O)N(O)/C1=N\N: activation energy 68.3 ± 0.6 kcal/mol, energy change -10.5 ± 0.6 kcal/mol

# C[C@H]1C[C@@H](P)[C@@H]1Cl
→ CC1C=C(P)C1.Cl: activation energy 60.5 ± 0.5 kcal/mol, energy change 23.5 ± 0.5 kcal/mol
→ CC1=CC(P)C1.Cl: activation energy 60.5 ± 0.5 kcal/mol, energy change 22.5 ± 0.5 kcal/mol

# CC[C@H]1C(=O)[C@@H]1OC
→ CCC1=CC1=O.CO: activation energy 56.5 ± 0.4 kcal/mol, energy change 11.7 ± 0.3 kcal/mol
→ CC/C=C(\C=O)OC: activation energy 58.2 ± 0.3 kcal/mol, energy change -26.2 ± 0.3 kcal/mol
→ CC/C(C=O)=C/OC: activation energy 70.2 ± 0.3 kcal/mol, energy change -29.1 ± 0.3 kcal/mol
→ CCC(=O)/C=C/OC: activation energy 77.7 ± 0.3 kcal/mol, energy change -35.9 ± 0.3 kcal/mol
→ CCC1=C(O)C1OC: activation energy 79.2 ± 0.4 kcal/mol, energy change 11.2 ± 0.3 kcal/mol